Calculated barriers (gas phase, no zero-point energy)

reactant: CC(=O)CC(O)[SiH3]
product: C[C@@H]1C[C@@H](O)[SiH2]O1
barrier: 200 ± 2 kJ/mol

reactant: CC(=O)CC(O)[SiH3]
product: CC(=O)CC[SiH2]O
barrier: 245 ± 2 kJ/mol

reactant: CC(=O)CC(O)[SiH3]
product: CC(=O)CC1O[SiH2]1.[H][H]
barrier: 279 ± 2 kJ/mol

reactant: CC(=O)CC(O)[SiH3]
product: C/C(O)=C/C(O)[SiH3]
barrier: 299 ± 2 kJ/mol

reactant: CC(=O)CC(O)[SiH3]
product: C=C(O)CC(O)[SiH3]
barrier: 305 ± 2 kJ/mol

reactant: CC(=O)CC(O)[SiH3]
product: CC(C)=O.O=C[SiH3]
barrier: 393 ± 2 kJ/mol

reactant: C=C(C)CC(=O)CCO
product: C=C(C)CC(=C)O.C=O
barrier: 187 ± 2 kJ/mol

reactant: C=C(C)CC(=O)CCO
product: C=CC(=O)CC(=C)C.O
barrier: 242 ± 2 kJ/mol

reactant: C=C(C)CC(=O)CCO
product: C=C1CC(O)(CCO)C1
barrier: 261 ± 2 kJ/mol

reactant: C=C(C)CC(=O)CCO
product: C=C(C)C.O=C=CCO
barrier: 273 ± 9 kJ/mol

reactant: C=C(C)CC(=O)CCO
product: CC1COCCC(=O)C1
barrier: 279 ± 2 kJ/mol

reactant: C=C(C)CC(=O)CCO
product: C=C1COC(CCO)C1
barrier: 344 ± 8 kJ/mol

reactant: C=C(C)CC(=O)CCO
product: C=C(C)CC(C)=O.C=O
barrier: 396 ± 2 kJ/mol

reactant: N#CCCC(=O)CC(O)C1CC1
product: C=C(O)CCC#N.O=CC1CC1
barrier: 154 ± 4 kJ/mol

reactant: N#CCCC(=O)CC(O)C1CC1
product: N#CCC[C@@]1(O)C[C@@H](C2CC2)O1
barrier: 215 ± 4 kJ/mol

reactant: N#CCCC(=O)CC(O)C1CC1
product: C=CCC(O)CC(=O)CCC#N
barrier: 306 ± 9 kJ/mol

reactant: N#CCCC(=O)CC(O)C1CC1
product: CCCC(=O)CC(=O)CCC#N
barrier: 306 ± 4 kJ/mol

reactant: N#CCCC(=O)CC(O)C1CC1
product: N=C=CCC(=O)CC(O)C1CC1
barrier: 407 ± 4 kJ/mol

reactant: N#CCCC(=O)CC(O)C1CC1
product: N=C1C[C@@H]1C(=O)C[C@@H](O)C1CC1
barrier: 414 ± 9 kJ/mol

reactant: N#CCCC(=O)CC(O)C1CC1
product: C=CC(=O)CC(O)C1CC1.[C-]#[NH+]
barrier: 447 ± 4 kJ/mol

reactant: CP(C)CC(=O)CC(O)C=O
product: C=C(O)CC(O)C=O.C=PC
barrier: 217 ± 3 kJ/mol

reactant: CP(C)CC(=O)CC(O)C=O
product: CP(C)/C=C(\O)CC(O)C=O
barrier: 276 ± 3 kJ/mol

reactant: CP(C)CC(=O)CC(O)C=O
product: CC(O)C=O.CP(C)C=C=O
barrier: 380 ± 3 kJ/mol

reactant: CP(C)CC(=O)CC(O)C=O
product: CP(C)C.O=C=CC(O)C=O
barrier: 391 ± 3 kJ/mol

reactant: CP(C)CC(=O)CC(O)C=O
product: CC(=O)CP(C)C.O=CC=O
barrier: 425 ± 3 kJ/mol

reactant: CP(C)CC(=O)CC(O)C=O
product: C=O.CP(C)CC(=O)CC=O
barrier: 448 ± 3 kJ/mol

reactant: CC(O)CC(=O)CS(C)=O
product: CC(O)C/C([O-])=C/[S+](C)O
barrier: 174 ± 3 kJ/mol

reactant: CC(O)CC(=O)CS(C)=O
product: CC(O)C/C([O-])=C\[S+](C)O
barrier: 184 ± 3 kJ/mol

reactant: CC(O)CC(=O)CS(C)=O
product: [CH2-][S+](O)CC(=O)CC(C)O
barrier: 213 ± 3 kJ/mol

reactant: CC(O)CC(=O)CS(C)=O
product: C/C=C/C(=O)CS(C)=O.O
barrier: 254 ± 3 kJ/mol

reactant: CC(O)CC(=O)CS(C)=O
product: CC(O)C=C=O.[CH2-][S+](C)O
barrier: 264 ± 3 kJ/mol

reactant: CC(O)CC(=O)CS(C)=O
product: C=CCC(=O)CS(C)=O.O
barrier: 294 ± 3 kJ/mol

reactant: CC(C)CC(=O)CCO
product: C=C(O)CC(C)C.C=O
barrier: 175 ± 2 kJ/mol

reactant: CC(C)CC(=O)CCO
product: CC(C)CC1(O)CCO1
barrier: 227 ± 2 kJ/mol

reactant: CC(C)CC(=O)CCO
product: C=CC(=O)CC(C)C.O
barrier: 270 ± 2 kJ/mol

reactant: CC(C)CC(=O)CCO
product: C=C(O)CCO.C=CC
barrier: 271 ± 2 kJ/mol

reactant: CC(C)CC(=O)CCO
product: CC(C)C/C(O)=C/CO
barrier: 307 ± 2 kJ/mol

reactant: CC(C)CC(=O)CCO
product: C=CO.CC(C)CC=O
barrier: 328 ± 2 kJ/mol

reactant: CC(C)CC(=O)CCO
product: CC(C)C=C=O.CCO
barrier: 368 ± 2 kJ/mol

reactant: CC(C)CC(=O)CCO
product: C=O.CC(=O)CC(C)C
barrier: 397 ± 2 kJ/mol

reactant: CS(=O)CC(=O)CCO
product: C=C(O)CCO.C=S=O
barrier: 178 ± 3 kJ/mol

reactant: CS(=O)CC(=O)CCO
product: C[S+](O)/C=C(/[O-])CCO
barrier: 185 ± 3 kJ/mol

reactant: CS(=O)CC(=O)CCO
product: [CH2-][S+](C)OC(=O)CCO
barrier: 188 ± 3 kJ/mol

reactant: CS(=O)CC(=O)CCO
product: C[S+](O)/C=C(\[O-])CCO
barrier: 193 ± 3 kJ/mol

reactant: CS(=O)CC(=O)CCO
product: CS(=O)CC1(O)CCO1
barrier: 225 ± 3 kJ/mol

reactant: CS(=O)CC(=O)CCO
product: [CH2-][S+](O)CC(=O)CCO
barrier: 225 ± 3 kJ/mol

reactant: CS(=O)CC(=O)CCO
product: CS(=O)C/C(O)=C\CO
barrier: 230 ± 3 kJ/mol

reactant: CS(=O)CC(=O)CCO
product: [CH2-][S+]1CC(O)(CCO)O1
barrier: 241 ± 3 kJ/mol

reactant: CC(C)(C)CC(=O)CCO
product: C=C(O)CC(C)(C)C.C=O
barrier: 170 ± 2 kJ/mol

reactant: CC(C)(C)CC(=O)CCO
product: C=C.CC(C)(C)CC(=O)O
barrier: 295 ± 2 kJ/mol

reactant: CC(C)(C)CC(=O)CCO
product: C=CO.CC(C)(C)CC=O
barrier: 320 ± 2 kJ/mol

reactant: CC(C)(C)CC(=O)CCO
product: CC(C)(C)C.O=C=CCO
barrier: 382 ± 2 kJ/mol

reactant: CC(C)(C)CC(=O)CCO
product: C=CO.CC(C)(C)C[C]O
barrier: 389 ± 2 kJ/mol

reactant: CC(C)(C)CC(=O)CCO
product: C=O.CC(=O)CC(C)(C)C
barrier: 401 ± 2 kJ/mol

reactant: CC(=O)CC(O)CN
product: C=C(C)O.NCC=O
barrier: 172 ± 2 kJ/mol

reactant: CC(=O)CC(O)CN
product: CC(=O)C/C=C/N.O
barrier: 314 ± 2 kJ/mol

reactant: CC(=O)CC(O)CN
product: CC(=O)C[C-](O)C[NH3+]
barrier: 314 ± 2 kJ/mol

reactant: CC(=O)CC(O)CN
product: C.NCC1CC(=O)O1
barrier: 362 ± 2 kJ/mol

reactant: CC(=O)CC(O)CN
product: CC(C)=O.NCC=O
barrier: 378 ± 2 kJ/mol

reactant: CC(=O)C(O)CC(=O)CC(=O)O
product: C[C@@]1(O)OC(O)=CC(=O)C[C@H]1O
barrier: 161 ± 2 kJ/mol

reactant: CC(=O)C(O)CC(=O)CC(=O)O
product: C=C1O[C@@](O)(CC(=O)O)C[C@H]1O
barrier: 225 ± 2 kJ/mol

reactant: CC(=O)C(O)CC(=O)CC(=O)O
product: CC(=O)C(O)C/C(O)=C\C(=O)O
barrier: 258 ± 2 kJ/mol

reactant: CC(=O)C(O)CC(=O)CC(=O)O
product: CC(=O)C(O)/C=C(/O)CC(=O)O
barrier: 302 ± 2 kJ/mol

reactant: CC(=O)C(O)CC(=O)CC(=O)O
product: C=C(O)C(O)CC(=O)CC(=O)O
barrier: 307 ± 2 kJ/mol

reactant: CC(=O)C(O)CC(=O)CC(=O)O
product: C/C(O)=C(\O)CC(=O)CC(=O)O
barrier: 322 ± 2 kJ/mol

reactant: CC(=O)C(O)CC(=O)CC(=O)O
product: CC(=O)C=O.CC(=O)CC(=O)O
barrier: 400 ± 2 kJ/mol

reactant: CC(=O)C(O)CC(=O)CC(=O)O
product: CC=O.O=CCC(=O)CC(=O)O
barrier: 435 ± 2 kJ/mol

reactant: C#CCC(=O)CC(O)COC
product: C#CCC(=C)O.COCC=O
barrier: 188 ± 2 kJ/mol

reactant: C#CCC(=O)CC(O)COC
product: COC[C@@H](O)C[C@H]1C=C=CO1
barrier: 277 ± 2 kJ/mol

reactant: C#CCC(=O)CC(O)COC
product: COCC1CC(=O)CC=CO1
barrier: 313 ± 2 kJ/mol

reactant: C#CCC(=O)CC(O)COC
product: C#CCC(C)=O.COCC=O
barrier: 382 ± 2 kJ/mol

reactant: C#CCC(=O)CC(O)COC
product: C#CCC(=O)CC=O.COC
barrier: 394 ± 2 kJ/mol

reactant: O=C(CO)CC(O)C1CC1
product: C=C(O)CO.O=CC1CC1
barrier: 166 ± 2 kJ/mol

reactant: O=C(CO)CC(O)C1CC1
product: O.O=C(/C=C\C1CC1)CO
barrier: 267 ± 2 kJ/mol

reactant: O=C(CO)CC(O)C1CC1
product: C=C(O)CO.OC=C1CC1
barrier: 286 ± 2 kJ/mol

reactant: O=C(CO)CC(O)C1CC1
product: O/C=C(/O)CC(O)C1CC1
barrier: 302 ± 2 kJ/mol

reactant: O=C(CO)CC(O)C1CC1
product: C=O.CC(O)C1CC1.[C-]#[O+]
barrier: 321 ± 2 kJ/mol

reactant: O=C(CO)CC(O)C1CC1
product: CC(=O)CO.O=CC1CC1
barrier: 366 ± 2 kJ/mol

reactant: O=C(CO)CC(O)C1CC1
product: C=O.O=CCC(O)C1CC1
barrier: 428 ± 9 kJ/mol